Calculated reactions, lowest barriers found (gas phase, electronic energies; relative to the pair in contact; products in contact; closed-shell steps only; from a machine-learned potential, ±0.7 kcal/mol)

Reactions of C#Cc1ccc[nH]1.[C-]#N

| product | barrier (kcal/mol) | reaction energy (kcal/mol) | kind |
|---|---|---|---|
| C#N.[CH-]=C=C1C=CC=N1 | 4.0 | +2.0 | hydrogen transfer between molecules |
| C#N.[C-]#Cc1ccc[nH]1 | 21.6 | +20.3 | hydrogen transfer between molecules |

Reactions of O=P([O-])(O)O.c1cc[nH]c1

| product | barrier (kcal/mol) | reaction energy (kcal/mol) | kind |
|---|---|---|---|
| [O-]P(O)(O)(O)c1ccc[nH]1 | 55.2 | +50.4 | addition |
| [O-]P(O)(O)(O)c1cc[nH]c1 | 68.6 | +63.3 | addition |
| O=P([O-])(O)OC1C=CNC1 | 85.7 | +29.6 | addition |

Reactions of C[S-].Fc1ccc[nH]1

| product | barrier (kcal/mol) | reaction energy (kcal/mol) | kind |
|---|---|---|---|
| CS.Fc1ccc[n-]1 | 5.1 | +4.7 | hydrogen transfer between molecules |

Reactions of C[S-].FC(F)(F)c1ccc[nH]1

| product | barrier (kcal/mol) | reaction energy (kcal/mol) | kind |
|---|---|---|---|
| CS.FC(F)(F)c1ccc[n-]1 | 3.8 | +2.8 | hydrogen transfer between molecules |
| [CH2-]SC1C=C(C(F)(F)F)NC1 | 59.4 | +53.4 | addition |
| CSc1ccc[n-]1.FC(F)F | 65.4 | +12.2 |  |
| CSC(F)(F)c1ccc[n-]1.F | 65.8 | -7.2 |  |
| CS/C=C\C=C(/[NH-])C(F)(F)F | 66.6 | +26.1 |  |
| CS/C(=C\C=C/[NH-])C(F)(F)F | 72.7 | +20.4 |  |

Reactions of C[S-].OB(O)c1ccc[nH]1

| product | barrier (kcal/mol) | reaction energy (kcal/mol) | kind |
|---|---|---|---|
| CS.O[B-](O)=C1C=CC=N1 | 7.0 | +6.5 | hydrogen transfer between molecules |

Reactions of Brc1ccc[nH]1.C[S-]

| product | barrier (kcal/mol) | reaction energy (kcal/mol) | kind |
|---|---|---|---|
| Brc1ccc[n-]1.CS | 4.4 | +3.2 | hydrogen transfer between molecules |
| CSc1ccc[nH]1.[Br-] | 32.4 | -41.4 | substitution at carbon |